Lowest calculated barriers found (gas phase, electronic energies; relative to separate molecules; products apart, ions in contact; closed-shell steps only)

Reactant: C/C=C(\CC)CCCCl
Product: C=CC/C(=C/C)CC.Cl
Reaction energy: 19 ± 1 kcal/mol
Barrier: 60 ± 1 kcal/mol

Reactant: C/C=C(\CC)CCCCl
Product: C[C@@H]1[C@H](C)[C@H]1CCCCl
Reaction energy: 6 ± 1 kcal/mol
Barrier: 77 ± 1 kcal/mol

Reactant: C/C=C(\CC)CCCCl
Product: CC[C@@H]1C[C@H](CCl)[C@H]1C
Reaction energy: 1 ± 1 kcal/mol
Barrier: 78 ± 2 kcal/mol

Reactant: C/C=C(\CC)CCCCl
Product: C.C=CC(=C)CCCCl
Reaction energy: 18 ± 1 kcal/mol
Barrier: 82 ± 2 kcal/mol

Reactant: C=C(O)[C@@]1(Cl)C[C@@]1(C)CC
Product: C/C=C(\C)C/C(Cl)=C(\C)O
Reaction energy: -11 ± 1 kcal/mol
Barrier: 37 ± 1 kcal/mol

Reactant: C=C(O)[C@@]1(Cl)C[C@@]1(C)CC
Product: CC[C@]1(C)C[C@]1(Cl)C(C)=O
Reaction energy: -13 ± 1 kcal/mol
Barrier: 58 ± 1 kcal/mol

Reactant: C=C(O)[C@@]1(Cl)C[C@@]1(C)CC
Product: C=C1OC1(Cl)C(C)(C)CC
Reaction energy: 14 ± 1 kcal/mol
Barrier: 62 ± 1 kcal/mol

Reactant: C=C(O)[C@@]1(Cl)C[C@@]1(C)CC
Product: CC[C@H](C)C[C@]1(Cl)CC1=O
Reaction energy: 10 ± 1 kcal/mol
Barrier: 68 ± 1 kcal/mol

Reactant: C=C(O)[C@@]1(Cl)C[C@@]1(C)CC
Product: C[C@]12CC[C@](C)(O)[C@@]1(Cl)C2
Reaction energy: -21 ± 1 kcal/mol
Barrier: 91 ± 1 kcal/mol

Reactant: C[C@@]12OC[C@@H](S1)C(=S)O2
Product: C=C1OCC(S)C(=S)O1
Reaction energy: 20 ± 1 kcal/mol
Barrier: 55 ± 1 kcal/mol

Reactant: C[C@@]12OC[C@@H](S1)C(=S)O2
Product: C=C(SC(C)=O)C(=O)S
Reaction energy: -4 ± 1 kcal/mol
Barrier: 67 ± 1 kcal/mol

Reactant: C[C@@]12OC[C@@H](S1)C(=S)O2
Product: C=C1OC(=S)C(CO)S1
Reaction energy: 11 ± 1 kcal/mol
Barrier: 72 ± 1 kcal/mol

Reactant: C[C@@]12OC[C@@H](S1)C(=S)O2
Product: S=C1O[C@H]2CS[C@@H]1CO2
Reaction energy: 1 ± 1 kcal/mol
Barrier: 96 ± 1 kcal/mol

Reactant: C[C@@]12OC[C@@H](S1)C(=S)O2
Product: C[C@@]12OCC(=[S+]1)[C@H]([S-])O2
Reaction energy: 79 ± 2 kcal/mol
Barrier: 105 ± 2 kcal/mol

Reactant: C=C(C)[C@@H]1[C@@H](N)P1C
Product: C=C(C)/C=P(/C)=C\N
Reaction energy: 33 ± 1 kcal/mol
Barrier: 44 ± 2 kcal/mol

Reactant: C=C(C)[C@@H]1[C@@H](N)P1C
Product: C=PC(N)C=C(C)C
Reaction energy: 7 ± 1 kcal/mol
Barrier: 47 ± 1 kcal/mol

Reactant: C=C(C)[C@@H]1[C@@H](N)P1C
Product: C/P=C(/N)C=C(C)C
Reaction energy: -5 ± 1 kcal/mol
Barrier: 58 ± 2 kcal/mol

Reactant: C=C(C)[C@@H]1[C@@H](N)P1C
Product: C=C(C)C(C=N)PC
Reaction energy: 0 ± 1 kcal/mol
Barrier: 60 ± 1 kcal/mol

Reactant: CSCC(=O)NO
Product: CSC/C(O)=N\O
Reaction energy: 7 ± 1 kcal/mol
Barrier: 47 ± 1 kcal/mol

Reactant: CSCC(=O)NO
Product: C=C(O)NO.C=S
Reaction energy: 49 ± 1 kcal/mol
Barrier: 58 ± 1 kcal/mol

Reactant: CSCC(=O)NO
Product: CS/C=C(/O)NO
Reaction energy: 20 ± 1 kcal/mol
Barrier: 65 ± 1 kcal/mol

Reactant: CSCC(=O)NO
Product: C=[S+]C.N=C=O.[OH-]
Reaction energy: 64 ± 2 kcal/mol
Barrier: 72 ± 2 kcal/mol

Reactant: CSCC(=O)NO
Product: CN(O)C(=O)CS
Reaction energy: 3 ± 1 kcal/mol
Barrier: 77 ± 1 kcal/mol

Reactant: CSCC(=O)NO
Product: CSC.O=C=NO
Reaction energy: 30 ± 1 kcal/mol
Barrier: 84 ± 1 kcal/mol

Reactant: C=C1NCNO1.C=C1[C@@H]2C[C@]12S
Product: S[C@]12C[C@H]1[C@@H]2CCC1=NCNO1
Reaction energy: -46 ± 1 kcal/mol
Barrier: 27 ± 1 kcal/mol

Reactant: C=C1NCNO1.C=C1[C@@H]2C[C@]12S
Product: S[C@]12C[C@H]1[C@H]2CCC1=NCNO1
Reaction energy: -46 ± 1 kcal/mol
Barrier: 30 ± 1 kcal/mol

Reactant: C=C1NCNO1.C=C1[C@@H]2C[C@]12S
Product: C=C1NCN([C@]2(C)[C@@H]3C[C@@]32S)O1
Reaction energy: -32 ± 1 kcal/mol
Barrier: 42 ± 1 kcal/mol